Isomers by computed energy, kcal/mol (electronic energies, gas phase; best shapes found; from a machine-learned potential, ±0.7 kcal/mol)

isomer,energy
C=C1C=CCC(=N)C(O)C1,0
C=C1CC=NC(=C)C(O)C1,10
C=C1CC2C/C(=C/O)N2C1,24
C=C1C[C@H]2CC(=N2)[C@H](O)C1,33